Lowest calculated barriers found (gas phase, electronic energies; reactants and products apart)

Reactant: F.O/C=C\[SiH3]
Product: O/C=C\[SiH2]F.[H][H]
Barrier: 27.1 ± 0.4 kcal/mol
Reaction energy: -28.3 ± 0.4 kcal/mol

Reactant: F.O/C=C\[SiH3]
Product: OC(F)C[SiH3]
Barrier: 37.5 ± 0.3 kcal/mol
Reaction energy: -16.5 ± 0.4 kcal/mol

Reactant: CP(C)/C=C\O.c1cc[nH]c1
Product: CP(C)[C@@H](C=O)[C@H]1CC=CN1
Barrier: 38.4 ± 0.8 kcal/mol
Reaction energy: -4.9 ± 0.8 kcal/mol

Reactant: CP(C)/C=C\O.c1cc[nH]c1
Product: CP(/C=C\O)CC1CC=CN1
Barrier: 89.2 ± 0.8 kcal/mol
Reaction energy: 2.1 ± 0.8 kcal/mol

Reactant: C=COC.CC(=O)/C=C/O
Product: COCCC(C=O)C(C)=O
Barrier: 35.5 ± 0.4 kcal/mol
Reaction energy: -23.8 ± 0.4 kcal/mol

Reactant: C=COC.CC(=O)/C=C/O
Product: C=C(/C=C/O)OC(C)OC
Barrier: 37.4 ± 0.4 kcal/mol
Reaction energy: -7.4 ± 0.4 kcal/mol

Reactant: C=COC.CC(=O)/C=C/O
Product: C=C(/C=C/O)OCCOC
Barrier: 51.6 ± 0.4 kcal/mol
Reaction energy: 1.7 ± 0.4 kcal/mol

Reactant: C=COC.CC(=O)/C=C/O
Product: COC(C)OC(C)=C=CO
Barrier: 53.1 ± 0.4 kcal/mol
Reaction energy: 8.2 ± 0.4 kcal/mol